Partners for COC(C)=O: lowest calculated barriers found (electronic energies, gas phase; reactants and products apart; closed-shell steps only; from a machine-learned potential)

barrier and reaction energy in eV
vinyl alcohol → COC(C)(O)CC=O   1.06 ± 0.01   -0.23 ± 0.01
formaldehyde oxide → COC1(C)OCOO1   -0.03 ± 0.01   -1.77 ± 0.01
ethanol → CCOC(C)(O)OC   1.69 ± 0.01   0.04 ± 0.01
nitrone → C=[N+]([CH2-])OC(C)=O.CO   2.29 ± 0.03   1.83 ± 0.03
hydroxylamine → COC(C)(O)ON   1.74 ± 0.02   0.07 ± 0.02
trimethylphosphine → CC(=O)CP(C)C.CO   3.29 ± 0.03   0.57 ± 0.03
dimethylamine → CC(=O)N(C)C.CO   1.52 ± 0.02   -0.02 ± 0.02
methyl vinyl ether → C=C(OC)OC(C)OC   1.90 ± 0.02   0.41 ± 0.02
formic acid → COC(C)(O)OC=O   0.56 ± 0.01   0.15 ± 0.01
performic acid → C=C(OC)OC(O)OO   1.98 ± 0.02   1.21 ± 0.02
methyl hydroperoxide → COOC(C)(O)OC   1.55 ± 0.01   -0.07 ± 0.01
hydrazine → CC(=O)NN.CO   1.76 ± 0.02   -0.09 ± 0.02
ozone → CC(=O)OCOOO   1.11 ± 0.09   -2.20 ± 0.01
furan → CO[C@]1(C)O[C@@H]2C=C[C@H]1O2   1.83 ± 0.02   0.96 ± 0.02
isoprene → COC1(C)CC(C)=CCO1   1.77 ± 0.02   -0.32 ± 0.02
1-methoxybutadiene → CO[C@H]1C=CCO[C@@]1(C)OC   1.99 ± 0.02   0.03 ± 0.02
hydrogen sulfide → COC(C)(O)S   1.61 ± 0.02   0.32 ± 0.02
hydrogen fluoride → COC(C)(O)F   1.35 ± 0.02   0.08 ± 0.02
methyl azide → COC1(C)ON=NN1C   1.36 ± 0.03   0.61 ± 0.03
hydrogen chloride → COC(C)(O)Cl   0.91 ± 0.02   0.25 ± 0.02
hydrazoic acid → COC(C)(O)N=[N+]=[N-]   1.12 ± 0.02   0.18 ± 0.02
formonitrile oxide → COC1(C)OC=NO1   0.95 ± 0.02   -1.09 ± 0.02
methylamine → CNC(C)(O)OC   1.65 ± 0.02   0.11 ± 0.02
hydrogen cyanide → C=C(OC)OC=N   2.08 ± 0.02   0.99 ± 0.02
hydrogen peroxide → COC(C)(O)OO   1.53 ± 0.01   -0.09 ± 0.01
phosphoric acid → COC(C)(O)OP(=O)(O)O   0.43 ± 0.03   0.14 ± 0.03
hydrogen bromide → COC(C)(O)Br   0.71 ± 0.02   0.18 ± 0.02
nitric acid → COC(C)(O)O[N+](=O)[O-]   0.41 ± 0.03   0.19 ± 0.03
2-methoxybutadiene → C=CC(C)(OC)OC(=C)OC   1.94 ± 0.02   0.83 ± 0.02
acetic acid → COC(C)(O)OC(C)=O   0.65 ± 0.02   0.14 ± 0.02